Computed reactions, easiest found (electronic energies, gas phase; products apart; closed-shell steps only)

Reactions of C=C(C)OC1(S)CC=C1C
→ CC(C)=O.CC1=CCC1=S: barrier 28 ± 1 kcal/mol, energy change -6 ± 1 kcal/mol
→ CC(=O)CC1CC(S)=C1C: barrier 31 ± 1 kcal/mol, energy change -25 ± 1 kcal/mol
→ C=C/C(C)=C(\S)OC(=C)C: barrier 37 ± 1 kcal/mol, energy change -11 ± 1 kcal/mol
→ C=C1[C@H]2C[C@]1(S)OC2(C)C: barrier 54 ± 1 kcal/mol, energy change -7 ± 1 kcal/mol
→ C=C(C)O[C@]12CC[C@@]1(C)S2: barrier 57 ± 1 kcal/mol, energy change -8 ± 1 kcal/mol
→ CC(C)=O.CC1=CC=C1S: barrier 58 ± 1 kcal/mol, energy change 34 ± 1 kcal/mol
→ C=C(C)OC(=S)/C(C)=C\C: barrier 61 ± 1 kcal/mol, energy change -20 ± 1 kcal/mol

Reactions of COP1OCCN1C
→ C/C=[N+](/C)P([O-])OC: barrier 73 ± 1 kcal/mol, energy change 9 ± 1 kcal/mol
→ COP1O[CH-]C[NH+]1C: barrier 80 ± 1 kcal/mol, energy change 71 ± 1 kcal/mol

Reactions of C=CN1CN(OC)C1=O
→ C=CN=C=O.C=NOC: barrier 42 ± 1 kcal/mol, energy change 5 ± 1 kcal/mol
→ CON1CN=CCC1=O: barrier 73 ± 2 kcal/mol, energy change -18 ± 1 kcal/mol

Reactions of NCN1C2CCN=C(Br)N21
→ NCNC1CC=NC(Br)=N1: barrier 43 ± 2 kcal/mol, energy change -29 ± 1 kcal/mol
→ N/C=N/C1CCN=C(Br)N1: barrier 45 ± 2 kcal/mol, energy change -47 ± 1 kcal/mol
→ C=CN(CN)/N=C(\Br)N=C: barrier 59 ± 1 kcal/mol, energy change 12 ± 1 kcal/mol